Lowest calculated barriers found (gas phase, electronic energies; relative to separate molecules; products in contact)

reaction, barrier, reaction energy (kcal/mol)
C#CNC(=C)O.CCC1CS1 >> C/C=C/C[S-].C=C=[NH+]C(=C)O  53.2 ± 2.1  42.7 ± 2.1
C#CNC(=C)O.CCC1CS1 >> C=C(O)NC(=C)C1(CC)CS1  76.6 ± 0.8  -43.7 ± 0.8
C#CNC(=C)O.CCC1CS1 >> C=C(O)NC(=C)CCC1CS1  77.1 ± 0.8  -41.7 ± 0.8